Isomers, calculated energies in kJ/mol (gas phase, electronic energies; best shapes found; machine-learned potential, ±3 kJ/mol)

isomer,energy
CCC1=CNCC1,0
CCC1(C=N)CC1,51
CCC(=C=N)CC,58
CC[C@@]12C[C@@H]1[C@@H]2N,151

isomer,energy
CC(C)N/C(C=C=N)=C/F,0
CC(C)NC(=C=C=N)CF,15
CC(C)/N=C(\C#CN)CF,24
CC(C)N/C(C#CN)=C/F,59

isomer,energy
CN/C(N)=C(\C=S)OC,0
C/N=C(\N)C(C=S)OC,11
C/N=C(/N)C(C=S)OC,23
COC1=CSN(C)C1N,29
C=N[C@@H](N)[C@@H](C=S)OC,61
C=N[C@@H](N)[C@H](C=S)OC,64
CO[C@@]12CSN(C)[C@@H]1N2,80
C/N=[S+]/[CH-]/C(=C\N)OC,140
C/N=[S+]\[CH-]/C(=C\N)OC,144

isomer,energy
N=C1C=N/C(=C\O)OC1,0
NC1=C=N/C(=C\O)OC1,188
N=C1COC2(CO)N=C12,218